Lowest calculated barriers found (gas phase, electronic energies; products apart; closed-shell steps only)

CC(NS)C(=N)NN
* CC(NS)/C(N)=N\N, barrier 212 ± 2 kJ/mol   ΔE 2 ± 2 kJ/mol
* C/C(NS)=C(\N)NN, barrier 277 ± 2 kJ/mol   ΔE 47 ± 2 kJ/mol
* C.N=C(/C=N/S)NN, barrier 424 ± 2 kJ/mol   ΔE 53 ± 2 kJ/mol

* * *

COCC(C)C=C=O
* CO[C@@H]1[C@@H](C)[C@H]1C=O, barrier 235 ± 1 kJ/mol   ΔE 19 ± 1 kJ/mol
* C#CO.C=CCOC, barrier 311 ± 1 kJ/mol   ΔE 247 ± 1 kJ/mol
* COCC(C)C#CO, barrier 381 ± 1 kJ/mol   ΔE 128 ± 1 kJ/mol

* * *

O=C1CC=C1CCO
* C=CC(=C=O)CCO, barrier 132 ± 1 kJ/mol   ΔE 13 ± 1 kJ/mol
* OC/C=C1/[C@@H]2C[C@]12O, barrier 307 ± 1 kJ/mol   ΔE 196 ± 1 kJ/mol
* O=C1C[C@@H]2OCC[C@@H]12, barrier 316 ± 1 kJ/mol   ΔE 88 ± 1 kJ/mol
* C/C=C1/CCOC1=O, barrier 351 ± 2 kJ/mol   ΔE -122 ± 1 kJ/mol
* C=O.CC1=CCC1=O, barrier 397 ± 1 kJ/mol   ΔE 87 ± 1 kJ/mol
* OCCC1=CC=C1O, barrier 408 ± 1 kJ/mol   ΔE 199 ± 1 kJ/mol

* * *

C=C(NC)C(CO)SC
* C=O.CN/C(C)=C\SC, barrier 153 ± 3 kJ/mol   ΔE 86 ± 3 kJ/mol
* C=O.CN/C(C)=C/SC, barrier 167 ± 3 kJ/mol   ΔE 89 ± 3 kJ/mol
* C=C(CSC)NC.C=O, barrier 397 ± 3 kJ/mol   ΔE 95 ± 3 kJ/mol

* * *

C=CCNC(=S)CC
* C=CCSC(=N)CC, barrier 171 ± 2 kJ/mol   ΔE 26 ± 2 kJ/mol
* C/C=C1\NCC(C)S1, barrier 221 ± 2 kJ/mol   ΔE -13 ± 2 kJ/mol
* C=CCN/C(S)=C\C, barrier 244 ± 2 kJ/mol   ΔE 86 ± 2 kJ/mol
* CCC1(S)CC=CN1, barrier 273 ± 2 kJ/mol   ΔE -3 ± 2 kJ/mol
* C=CC/N=C(\S)CC, barrier 306 ± 2 kJ/mol   ΔE 47 ± 2 kJ/mol
* C=CCN=C=S.CC, barrier 376 ± 2 kJ/mol   ΔE 67 ± 2 kJ/mol

* * *

CC(=S)C(S)(/C=C/N)[SiH2]F
* CC(=S)[C@@]1([SiH2]F)C[C@H](N)S1, barrier 183 ± 3 kJ/mol   ΔE -11 ± 3 kJ/mol
* C[C@@]1(S)[C@H](C=N)[C@]1(S)[SiH2]F, barrier 197 ± 3 kJ/mol   ΔE 49 ± 3 kJ/mol
* C=CN.CC(=S)C(=S)[SiH2]F, barrier 200 ± 3 kJ/mol   ΔE 103 ± 3 kJ/mol
* C[C@@]1(S)[C@H](C=N)[C@@]1(S)[SiH2]F, barrier 202 ± 3 kJ/mol   ΔE 48 ± 3 kJ/mol
* CC(=S)C(S)(CC=N)[SiH2]F, barrier 279 ± 3 kJ/mol   ΔE 11 ± 3 kJ/mol